Computed reactions, easiest found (electronic energies, gas phase; products apart; machine-learned potential, ±0.7 kcal/mol)

CCSC#CC(=O)CCO

| product | reaction energy (kcal/mol) | barrier (kcal/mol) |
|---|---|---|
| C=C.O=C(C=C=S)CCO | 13.4 | 38.3 |
| C=C(O)C#CSCC.C=O | 31.7 | 41.4 |
| CCS/C=C1/OCCC1=O | -22.4 | 51.9 |
| C=CC(=O)C#CSCC.O | 13.8 | 63.6 |
| CCSC1=CC(=O)CCO1 | -32.4 | 84.0 |
| C=O.CCSC#CC(C)=O | 20.4 | 94.8 |